Loss of water: 6 computed examples (gas phase, electronic energies; products apart; closed-shell steps only; ±0.6 kcal/mol)

(reaction energy; kcal/mol)
C[Si](C)(C)CC(O)CO | C[Si](C)(C)/C=C/CO.O | 14
O=C(O)C(O)CF | O.O=C=C(O)CF | 46
OCCC(O)CF | O.OCC/C=C/F | 14
CC(C)C(O)CN(C)C | CC(C)/C=C\N(C)C.O | 16
C=CCCC(N)O | C=CCCC=N.O | 13
BC(C)(COC)CN(C)O | BC(C)(CN=C)COC.O | -21